Easiest reactions found, calculated (gas phase, electronic energies; products apart, ions in contact; closed-shell steps only)

**CC(C)C(C)(S)CN**
→ C/C(=C\N)C(C)C.S: activation energy 62.2 ± 0.6 kcal/mol, ΔE 16.3 ± 0.6 kcal/mol  (loss of hydrogen sulfide)
→ C=C(CN)C(C)C.S: activation energy 64.3 ± 0.6 kcal/mol, ΔE 21.7 ± 0.6 kcal/mol  (loss of hydrogen sulfide)
→ CC(C)C(C)(S)C=N.[H][H]: activation energy 66.8 ± 0.6 kcal/mol, ΔE 30.4 ± 0.6 kcal/mol  (loss of hydrogen)
→ CC(=S)CN.CCC: activation energy 72.5 ± 0.6 kcal/mol, ΔE 20.2 ± 0.6 kcal/mol
→ CC(=S)C(C)C.CN: activation energy 75.2 ± 0.6 kcal/mol, ΔE 20.3 ± 0.6 kcal/mol  (loss of methylamine)
→ C=N.C[C-]([SH2+])C(C)C: activation energy 86.1 ± 0.6 kcal/mol, ΔE 90.8 ± 0.6 kcal/mol
**CCCCONC(N)Cl**
→ CCCCONC=[NH2+].[Cl-]: activation energy 10.6 ± 0.6 kcal/mol, ΔE 4.8 ± 0.6 kcal/mol  (dissociation)
→ CCCCO/N=C\N.Cl: activation energy 11.1 ± 0.6 kcal/mol, ΔE 1.2 ± 0.6 kcal/mol  (loss of hydrogen chloride)
→ CCCCO/N=C/N.Cl: activation energy 54.3 ± 0.6 kcal/mol, ΔE 5.1 ± 0.6 kcal/mol  (loss of hydrogen chloride)
→ CCCCO/N=C\Cl.N: activation energy 60.3 ± 0.6 kcal/mol, ΔE 9.4 ± 0.6 kcal/mol  (loss of ammonia)
**C=C1[BH2-][NH2+]OC1(N)OC**
→ C=C([BH2-][NH2+]O)C(=N)OC: activation energy 25.2 ± 0.6 kcal/mol, ΔE -2.8 ± 0.6 kcal/mol
→ C=C([BH2-]ON)C(=[NH2+])OC: activation energy 62.3 ± 0.7 kcal/mol, ΔE 11.8 ± 0.6 kcal/mol
→ CO[C@]12N[C@@]1(C)[BH2-][NH2+]O2: activation energy 67.6 ± 0.6 kcal/mol, ΔE 16.3 ± 0.6 kcal/mol
**CCOC/C(C)=C/OC#N**
→ C#N.C=C(C=O)COCC: activation energy 60.1 ± 0.7 kcal/mol, ΔE -0.6 ± 0.7 kcal/mol  (loss of hydrogen cyanide)
→ C#N.C[C@H]1OC[C@@]1(C)C=O: activation energy 79.5 ± 0.7 kcal/mol, ΔE 0.8 ± 0.7 kcal/mol  (loss of hydrogen cyanide)
→ C#N.CCOCC(C)=C=O: activation energy 83.3 ± 2.3 kcal/mol, ΔE 2.5 ± 0.7 kcal/mol  (loss of hydrogen cyanide)
**CC[Si@](C)(N)[C@H](C)Cl**
→ C=C[Si](C)(N)CC.Cl: activation energy 52.6 ± 0.6 kcal/mol, ΔE 20.5 ± 0.6 kcal/mol  (loss of hydrogen chloride)
→ CC[C@H](C)[Si@](C)(N)Cl: activation energy 53.1 ± 0.6 kcal/mol, ΔE -32.5 ± 0.6 kcal/mol
→ [CH2-][Si@]([NH3+])(CC)[C@H](C)Cl: activation energy 70.2 ± 0.6 kcal/mol, ΔE 56.7 ± 0.6 kcal/mol  ([1,3] hydrogen shift)
→ CC.CC(Cl)[Si](C)=N: activation energy 80.8 ± 0.6 kcal/mol, ΔE 50.9 ± 0.6 kcal/mol  (loss of ethane)
→ CCCl.CC[Si](C)=N: activation energy 83.7 ± 0.6 kcal/mol, ΔE 50.6 ± 0.6 kcal/mol
→ C=[Si](N)CC.CCCl: activation energy 92.3 ± 0.6 kcal/mol, ΔE 52.2 ± 0.6 kcal/mol
**C=C1OC(=O)OCC1N**
→ C=C(O)C1COC(=O)N1: activation energy 37.8 ± 0.6 kcal/mol, ΔE -11.9 ± 0.6 kcal/mol
→ C=C1OC(=O)NC1CO: activation energy 50.8 ± 0.6 kcal/mol, ΔE -9.5 ± 0.6 kcal/mol
→ C=C1O[C@]2(O)N[C@H]1CO2: activation energy 69.8 ± 0.6 kcal/mol, ΔE 12.2 ± 0.6 kcal/mol
→ C[C@]12N[C@H]1COC(=O)O2: activation energy 76.1 ± 0.6 kcal/mol, ΔE 8.2 ± 0.6 kcal/mol
→ C=C(N)C(=C)OC(=O)O: activation energy 78.1 ± 0.6 kcal/mol, ΔE -2.5 ± 0.6 kcal/mol
→ C#CC(N)COC(=O)O: activation energy 81.0 ± 0.6 kcal/mol, ΔE 17.5 ± 0.6 kcal/mol
→ C=C(OC=O)C(N)C=O: activation energy 84.8 ± 0.6 kcal/mol, ΔE 13.1 ± 0.7 kcal/mol